Lowest calculated barriers found (gas phase, electronic energies; products apart; from a machine-learned potential)

reaction, reaction energy, barrier (kcal/mol)
C=C1N(O)CSSNC1(C)F>>C=C1C(C)=NSSCN1O.F  13.9 ± 0.8  47.7 ± 0.8
C=C1N(O)CSSNC1(C)F>>C=C1N=CSSNC1(C)F.O  -27.6 ± 0.8  60.4 ± 0.8
C=C1N(O)CSSNC1(C)F>>C=C(N(O)CS)C(C)(F)N=S  35.4 ± 2.1  61.0 ± 0.8
C=C1N(O)CSSNC1(C)F>>C=C(N=O)C(C)(F)NSSC  16.9 ± 0.8  101.9 ± 2.1